Easiest reactions found, calculated (gas phase, no zero-point energy; products apart; closed-shell steps only)

reaction, reaction energy, barrier (kcal/mol)
ClC#CC[C@]12C[C@H]1NCS2 -> C=N[C@@H]1C[C@@]1(S)CC#CCl | 13.7 ± 0.7 | 42.9 ± 0.7
ClC#CC[C@]12C[C@H]1NCS2 -> C=C1NCSC1CC#CCl | -10.3 ± 0.7 | 62.7 ± 0.7
ClC#CC[C@]12C[C@H]1NCS2 -> C1NC2=C(C2)S1.C=C=CCl | 59.3 ± 0.7 | 71.7 ± 0.7
ClC#CC[C@]12C[C@H]1NCS2 -> C1=C2SCNC12.C=C=CCl | 56.5 ± 0.7 | 72.5 ± 0.7
ClC#CC[C@]12C[C@H]1NCS2 -> SCNC1C=C1CC#CCl | 38.8 ± 0.7 | 79.3 ± 0.7
CNC1CC=C=C(CF)C1 -> C=CC#CCF.C=CNC | 14.3 ± 0.7 | 41.8 ± 0.7
CC[C@H]1O[C@H](C)C1=O -> C=CC(=O)C(O)CC | -8.0 ± 0.3 | 64.3 ± 0.3
CC[C@H]1O[C@H](C)C1=O -> C/C=C/C(=O)C(C)O | -12.1 ± 0.3 | 64.8 ± 0.3
CC[C@H]1O[C@H](C)C1=O -> C=C.CC1OC=C1O | 49.9 ± 0.3 | 68.9 ± 0.4
CC[C@H]1O[C@H](C)C1=O -> CCC1OC(C)=C1O | 17.6 ± 0.3 | 77.0 ± 0.3
CC[C@H]1O[C@H](C)C1=O -> CC1[C]O1.CCC=O | 68.1 ± 0.3 | 83.8 ± 0.5
CC[C@H]1O[C@H](C)C1=O -> CC=O.CCC1[C]O1 | 68.4 ± 0.3 | 83.8 ± 0.5